Isomers, calculated energies in kcal/mol (gas phase, electronic energies; best shapes found; from a machine-learned potential)

C=C=C=N/C(N)=N/C < CN=C=NC#CCN < CN=C=N/C=C1\CN1 < NCC=C=NC1=NC1 < C=NC1=NC/1=C\CN
0.0, 5.2 ± 0.6, 8.9 ± 0.6, 19.7 ± 0.6, 19.9 ± 0.6

C=C1CC(C=P)CC1=C < C=C1CC2CPC=C1C2 < C=C1C[C@H]2CP3C[C@@]13C2 < CC1=C2C=[PH]=CC(C1)C2
0.0, 6.5 ± 0.6, 9.1 ± 0.6, 47.9 ± 2.1

CC1CCOC1=S < CC1(C(=O)S)CC1 < CC1=C(S)OCC1 < CC(=C=S)CCO
0.0, 8.6 ± 0.5, 13.2 ± 0.5, 27.6 ± 0.5

FC1(Br)CC(=S)S1 < FC(=S)CC(=S)Br < FC1(Br)C=C(S)S1
0.0, 3.0 ± 0.5, 14.8 ± 0.5

C/C=C(\C)CC(=O)C#N < C=C(C)/C(C)=C(/O)C#N < CC1=C(C)C(O)(C#N)C1 < C=C=C(C)CC(O)=C=N
0.0, 3.6 ± 0.6, 9.3 ± 0.6, 49.8 ± 0.6

C=C(Br)/C(C)=C(/C)OC(C)=O < CC(=O)[C@@]1(Br)C[C@@]1(C)C(C)=O < C=C1OC(C)=C(C)C1(Br)CO < CC1=C(C)[C@]2(Br)CO[C@]2(C)O1 < CC(=O)/C(C)=C1/COC1(C)Br
0.0, 3.2 ± 0.8, 3.9 ± 0.8, 5.0 ± 0.8, 16.7 ± 0.8

CC1CN/C1=C\C=O < CC1CN=C1/C=C\O < C=NC(/C=C\O)=C/C ≈ CCCN=C=CC=O < CC1CN=C1CC=O < CC1C=N/C1=C\CO < C=CCN=C=CCO
0.0, 3.7 ± 0.6, 7.0 ± 0.6, 7.0 ± 0.6, 8.9 ± 0.6, 21.6 ± 0.6, 27.3 ± 0.6

C[C@H]1CN[C@H](C=N)C1 < CC1CN/C(=C/N)C1 < C=NC(C=N)CCC
0.0, 0.7 ± 0.6, 14.3 ± 0.6

C/C(=C/O)C(=N)F < C/C(C=O)=C(/N)F < CC(C=O)C(=N)F
0.0, 1.0 ± 0.5, 5.5 ± 0.5

[SiH3][C@H]1[C@@H]2CP[C@H]12 < [SiH3]C1=[PH2]CC=C1 < [SiH3]C1=CC1CP
0.0, 7.3 ± 0.5, 24.4 ± 0.4